Computed reactions and their energies (gas phase, electronic energies; relative to separate molecules; products in contact; machine-learned potential, ±0.5 kcal/mol)

From COCBr.NN

| product | reaction energy (kcal/mol) |
|---|---|
| COC[NH2+]N.[Br-] | -15.4 |